Computed reactions, easiest found (electronic energies, gas phase; reactants and products apart; closed-shell steps only; ±0.6 kcal/mol)

Reactant: C=CCCC(=O)OC.N
Product: C=CCCC(N)=O.CO
Barrier: 42.8 kcal/mol
Reaction energy: +4.1 kcal/mol

Reactant: C=CCCC(=O)OC.N
Product: C=CCCC(N)(O)OC
Barrier: 43.9 kcal/mol
Reaction energy: +6.3 kcal/mol

Reactant: C=CCCC(=O)OC.N
Product: COC(=O)CCC(C)N
Barrier: 56.9 kcal/mol
Reaction energy: -17.8 kcal/mol

Reactant: C=CCCC(=O)OC.N
Product: COC(=O)CCCCN
Barrier: 59.3 kcal/mol
Reaction energy: -13.4 kcal/mol

Reactant: C[C@@H]1NCS[C@@H]1[C@@](C)(N)ON
Product: C=N[C@@H](C)[C@H](S)[C@@](C)(N)ON
Barrier: 50.7 kcal/mol
Reaction energy: +16.1 kcal/mol

Reactant: COC(=O)COc1ccccc1.Cl
Product: CO.O=C(Cl)COc1ccccc1
Barrier: 31.9 kcal/mol
Reaction energy: +12.9 kcal/mol

Reactant: COC(=O)COc1ccccc1.Cl
Product: COC(=O)COC1(Cl)C=CC=CC1
Barrier: 37.0 kcal/mol
Reaction energy: +15.4 kcal/mol

Reactant: COC(=O)COc1ccccc1.Cl
Product: COC(=O)COC1=CC=CC(Cl)C1
Barrier: 41.6 kcal/mol
Reaction energy: +14.2 kcal/mol

Reactant: COC(=O)COc1ccccc1.Cl
Product: COC(=O)CO[C@@H]1C=CC=C[C@H]1Cl
Barrier: 58.0 kcal/mol
Reaction energy: +21.5 kcal/mol

Reactant: CC(=O)OCCCO.F
Product: CC(O)(F)OCCCO
Barrier: 31.3 kcal/mol
Reaction energy: +1.8 kcal/mol

Reactant: CC(=O)OCCCO.F
Product: CC(=O)F.OCCCO
Barrier: 37.4 kcal/mol
Reaction energy: +8.2 kcal/mol